Calculated reactions, lowest barriers found (gas phase, no zero-point energy; ±0.5 kcal/mol)

FCc1cnn[nH]1

| product | barrier (kcal/mol) | reaction energy (kcal/mol) |
|---|---|---|
| FCc1cn[nH]n1 | 49.8 | -4.7 |
| FCC1C=NN=N1 | 57.4 | 24.1 |
| F/C=C1/C=NNN1 | 108.9 | 31.9 |